Easiest computed reactions found for CS/C=C\C#N, by partner (electronic energies, gas phase; relative to separate molecules; from a machine-learned potential)

barrier and reaction energy in kcal/mol
formonitrile oxide → CS[C@H]1ON=C[C@H]1C#N   12.1 ± 0.6   -37.9 ± 0.6
hydroxyborane → CSCC(BO)C#N   18.6 ± 0.6   -32.4 ± 0.6
furan → CS/C=C\C1=N[C@H]2C=C[C@@H]1O2   33.5 ± 0.8   13.0 ± 0.8
methanethiol → CSC(CC#N)SC   41.6 ± 0.6   -20.4 ± 0.6
hydrogen sulfide → CSC(S)CC#N   43.0 ± 0.5   -17.5 ± 0.5
phosphine → CSC(P)CC#N   44.4 ± 2.1   -21.0 ± 0.5